Isomers, calculated energies in kcal/mol (gas phase, electronic energies; best shapes found; machine-learned potential, ±0.7 kcal/mol)

isomer,energy
CCCC(C#N)[Si](C)(C)C,0
C[C@@H]1C[C@@H]([Si](C)(C)C)C1=N,20
CCCC(=C=N)[Si](C)(C)C,22
CCCC1[C]NC[Si]1(C)C,50